Calculated reactions, lowest barriers found (gas phase, electronic energies; products apart; from a machine-learned potential, ±0.5 kcal/mol)

reaction, barrier, reaction energy (kcal/mol)
CN/N=C(/O)CCl>>CNNC(=O)CCl,35.5,-12.2
CN/N=C(/O)CCl>>CCl.CNN=C=O,91.5,+13.5